Reactions found by calculation (gas phase, electronic energies; relative to the pair in contact; products in contact; machine-learned potential, ±2 kJ/mol)

reactant: C[S+:3]=[O:4].OC[CH:1]=C=[CH2:2]
product: C[S+:3]([CH:1](C#[CH:2])CO)[OH:4]
bonds: broken C2-H5; formed C1-S3, O4-H5
barrier: 5 kJ/mol
reaction energy: -108 kJ/mol

reactant: C=[C:2]=[CH:1]CO.C[S+:3]=[O:4]
product: C=[C:2]1[CH:1](CO)[S+:3](C)[O:4]1
bonds: formed C1-S3, C2-O4
barrier: 61 kJ/mol
reaction energy: -133 kJ/mol

reactant: O=S(=O)([CH2:1][N+:3](=O)[O-:4])[OH:5].[Cl-:2]
product: O=S(=O)([CH2:1][Cl:2])[O-:5].O=[N:3][OH:4]
bonds: broken C1-N3, O5-H6; formed C1-Cl2, O4-H6
barrier: 93 kJ/mol
reaction energy: -91 kJ/mol